Loss of ammonia, calculated barrier and reaction energy (gas phase, electronic energies; products apart; closed-shell steps only; ±0.6 kcal/mol)

barrier, reaction energy in kcal/mol
C#CCC(N)(O)O → C#CCC(=O)O.N: 36.3, 0.1
CC(=S)[C@@H](O)[C@](C)(N)NN → CC(=S)C(O)/C(C)=N\N.N: 55.7, 7.8
C=C(C)[C@@H]1CC[C@@H](N)C1 → C=C(C)C1CC=CC1.N: 71.8, 14.2
C[C@@]1(Cl)C[C@@H](N)CO1 → CC1(Cl)CC=CO1.N: 73.5, 14.1
CS[C@@H]1CC[C@@H](N)C1 → CSC1CC=CC1.N: 73.7, 14.4
CC(C)(N)C#CCl → C=C(C)C#CCl.N: 73.7, 14.6
CNC(O)CCCN → C=CCC(O)NC.N: 74.5, 14.3
CC(=O)O[C@@H]1CC[C@H](CN)C1 → C=C1CCC(OC(C)=O)C1.N: 74.8, 12.4
CS[C@@H]1CC[C@@H](CN)C1 → C=C1CCC(SC)C1.N: 75.2, 12.5
NC(=O)[C@@H]1CC[C@H](B(O)O)C1 → N.O=C=C1CCC(B(O)O)C1: 85.0, 44.4